Calculated reaction path (gas phase, electronic energies; from a machine-learned potential, ±0.02 eV)

C=CCC(F)OC#N → C=CCC#N.O=CF

Start (Å)
C -1.157 -1.484 0.869
C 0.035 -1.008 0.519
C 0.494 0.379 0.854
C 0.903 1.204 -0.343
F 1.925 0.607 -1.011
O -0.170 1.423 -1.268
C -0.479 0.432 -2.044
N -0.790 -0.397 -2.793
H -1.869 -0.878 1.413
H -1.450 -2.491 0.614
H 0.727 -1.633 -0.031
H 1.372 0.345 1.503
H -0.288 0.924 1.382
H 1.207 2.209 -0.070

Saddle point (Å), 2.20 eV above the start
C -1.121 -0.982 0.064
C 0.202 -0.959 0.629
C 0.716 0.287 1.068
C 0.782 1.224 -0.333
F 1.904 0.784 -1.013
O -0.298 1.223 -1.033
C -0.892 -0.427 -1.396
N -1.083 -0.816 -2.490
H -1.821 -0.303 0.543
H -1.541 -1.968 -0.083
H 0.871 -1.779 0.403
H 1.720 0.280 1.471
H 0.018 0.865 1.668
H 1.000 2.203 0.096

Product (Å), -0.67 eV from the start
C -0.758 -1.171 -0.327
C 0.382 -1.314 0.643
C 0.580 -0.482 1.661
C 0.201 2.545 -0.486
F 0.522 1.739 -1.497
O -0.746 2.360 0.194
C -0.320 -1.346 -1.714
N 0.046 -1.513 -2.799
H -1.224 -0.191 -0.225
H -1.521 -1.926 -0.128
H 1.045 -2.158 0.494
H 1.393 -0.641 2.354
H -0.064 0.372 1.828
H 0.926 3.353 -0.401

Bond lengths, start to saddle to product (Å; atoms in order): C3–C4 1.51, 1.69, 3.73; O6–C7 1.30, 1.79, 4.19; C1–C7 3.55, 1.58, 1.46


C=CC[C@@H](O)S[C@@H](C)F → C=CCC=O.CC(F)S

Start (Å)
C 1.804 -1.005 -3.250
C 1.798 -0.190 -2.197
C 0.552 0.400 -1.613
C 0.377 0.013 -0.148
O 1.454 0.440 0.656
S -1.213 0.683 0.427
C -1.283 -0.141 2.021
C -2.367 0.457 2.881
F -1.545 -1.495 1.843
H 0.887 -1.282 -3.752
H 2.725 -1.415 -3.637
H 2.730 0.064 -1.708
H 0.585 1.492 -1.672
H -0.320 0.068 -2.178
H 0.345 -1.069 -0.041
H 1.450 1.403 0.657
H -0.299 -0.075 2.482
H -3.329 0.389 2.376
H -2.147 1.501 3.090
H -2.424 -0.090 3.819

Saddle point (Å), 2.22 eV above the start
C 1.974 -1.219 -3.200
C 1.899 -0.264 -2.273
C 0.602 0.253 -1.721
C 0.565 -0.070 -0.249
O 1.289 0.617 0.579
S -1.295 0.950 0.436
C -1.384 -0.042 1.955
C -2.144 0.659 3.048
F -2.025 -1.230 1.646
H 1.083 -1.666 -3.620
H 2.928 -1.569 -3.568
H 2.801 0.167 -1.859
H 0.545 1.337 -1.836
H -0.241 -0.212 -2.232
H 0.350 -1.120 -0.012
H 0.183 1.355 0.763
H -0.362 -0.285 2.244
H -3.156 0.882 2.717
H -1.644 1.588 3.313
H -2.188 0.016 3.926

Product (Å), 0.42 eV from the start
C 1.760 -2.089 -2.757
C 2.010 -0.920 -2.169
C 1.014 -0.171 -1.334
C 1.420 -0.209 0.116
O 1.635 0.769 0.795
S -1.394 2.374 0.657
C -1.459 0.881 1.655
C -2.751 0.819 2.429
F -1.384 -0.254 0.841
H 0.787 -2.556 -2.684
H 2.518 -2.601 -3.332
H 2.995 -0.476 -2.264
H 0.929 0.871 -1.641
H 0.034 -0.646 -1.407
H 1.527 -1.221 0.543
H -0.071 2.327 0.454
H -0.584 0.850 2.297
H -3.601 0.901 1.754
H -2.792 1.630 3.153
H -2.812 -0.132 2.953

Changing bonds at start, saddle and product (Å; atoms numbered as listed): C4–S6 1.82, 2.23, 3.86; O5–H16 0.96, 1.34, 2.34; S6–H16 2.77, 1.57, 1.34


C=C(C)C(=O)Cc1ccco1 → C=C(C)C1=C[C@@H]2OC=C[C@@H]2O1

Start (Å)
C 0.451 -0.394 -0.676
C -0.162 0.688 0.190
O 0.136 -1.563 -0.579
C 1.480 0.006 -1.683
C 2.062 -1.115 -2.487
C 1.844 1.283 -1.847
C -1.153 0.233 1.200
C -1.716 -0.945 1.569
C -2.611 -0.640 2.647
C -2.524 0.694 2.847
O -1.639 1.250 1.975
H 0.649 1.216 0.697
H -0.627 1.428 -0.467
H 2.552 -1.839 -1.838
H 2.783 -0.734 -3.205
H 1.277 -1.653 -3.017
H 1.415 2.084 -1.265
H 2.591 1.554 -2.579
H -1.514 -1.901 1.126
H -3.232 -1.327 3.193
H -2.994 1.372 3.534

Saddle point (Å), 2.92 eV above the start
C 0.516 -0.308 -0.653
C -0.099 0.698 0.147
O 0.110 -1.482 -0.647
C 1.695 0.048 -1.509
C 2.102 -1.008 -2.488
C 2.354 1.205 -1.381
C -1.269 0.324 0.966
C -1.793 -0.934 1.393
C -2.615 -0.670 2.503
C -2.559 0.675 2.730
O -1.756 1.302 1.838
H 0.058 1.755 0.011
H -1.703 0.496 -0.099
H 2.373 -1.923 -1.965
H 2.948 -0.671 -3.085
H 1.273 -1.262 -3.147
H 2.079 1.948 -0.646
H 3.206 1.428 -2.009
H -1.601 -1.858 0.879
H -3.198 -1.379 3.063
H -3.059 1.312 3.437

Product (Å), 0.63 eV from the start
C 0.296 0.100 -0.477
C -0.537 1.148 -0.552
O -0.278 -1.054 -0.031
C 1.717 -0.003 -0.832
C 2.191 -1.324 -1.359
C 2.522 1.053 -0.676
C -1.874 0.746 -0.040
C -1.663 -0.751 0.284
C -1.936 -0.799 1.750
C -2.208 0.438 2.168
O -2.213 1.403 1.217
H -0.283 2.125 -0.925
H -2.704 0.951 -0.712
H 2.047 -2.107 -0.616
H 3.246 -1.271 -1.618
H 1.623 -1.614 -2.243
H 2.158 1.978 -0.252
H 3.563 1.002 -0.961
H -2.264 -1.432 -0.314
H -1.899 -1.681 2.363
H -2.437 0.786 3.162

Changing bonds at start, saddle and product (Å; atoms numbered as listed): C2–H13 1.09, 1.63, 2.18; O3–C8 2.90, 2.84, 1.45; C7–H13 2.12, 1.16, 1.09